Computed reactions, easiest found (electronic energies, gas phase; products apart; from a machine-learned potential, ±3 kJ/mol)

Reactant: C=C(C)C(=O)C(C)(N)O
Product: CC1=C([O-])C(C)(O)[NH2+]C1
Barrier: 150 kJ/mol
Reaction energy: 94 kJ/mol

Reactant: C=C(C)C(=O)C(C)(N)O
Product: C=C(C)C(=O)C(C)=O.N
Barrier: 167 kJ/mol
Reaction energy: 50 kJ/mol

Reactant: C=C(C)C(=O)C(C)(N)O
Product: C=C(C)C(=O)C(C)=N.O
Barrier: 233 kJ/mol
Reaction energy: 60 kJ/mol

Reactant: C=C(C)C(=O)C(C)(N)O
Product: C=C(C)[C@@]1(O)N[C@@]1(C)O
Barrier: 265 kJ/mol
Reaction energy: 96 kJ/mol

Reactant: C=C(C)C(=O)C(C)(N)O
Product: C.C=C(C)C(=O)C(=N)O
Barrier: 456 kJ/mol
Reaction energy: 52 kJ/mol